[R]C=CCCl with formonitrile oxide ([3+2] cycloaddition): computed barriers for 8 substituents R (gas phase, electronic energies; relative to separate molecules; lowest routes found; ±0.7 kcal/mol)

R = trifluoromethoxy: C#[N+][O-].FC(F)(F)O/C=C/CCl → FC(F)(F)O[C@H]1C=NO[C@@H]1CCl

| R | barrier (kcal/mol) | reaction energy (kcal/mol) |
|---|---|---|
| isopropyl | 13.1 | -47.3 |
| fluoromethyl | 11.6 | -46.4 |
| trifluoromethoxy | 14.8 | -45.4 |
| 4-chlorophenyl | 12.7 | -45.0 |
| 2-thienyl | 14.4 | -43.2 |
| H | 11.5 | -48.0 |
| cyano | 12.1 | -42.1 |
| methylsulfonyl | 8.9 | -47.1 |